Isomers by computed energy, kcal/mol (gas phase, electronic energies; best shapes found; machine-learned potential, ±0.8 kcal/mol)

isomer,energy
CC(C)OC(C)N(C#N)CO,0.0
CC(C)OC(C)CN(O)C#N,37.6
CC1CN(O)[C]NC(C)(C)O1,51.9